Calculated reaction path (gas phase, electronic energies; ±0.6 kcal/mol)

C[C@H]1[C@@H](N)NCC[C@H]1C → C[C@H]1C=NCC[C@H]1C.N (loss of ammonia)

Reactant (Å):
C -1.170 0.901 1.262
C -0.337 -0.372 1.110
C 1.098 -0.144 1.589
C 1.901 0.634 0.561
N 1.921 -0.114 -0.692
C 0.603 -0.259 -1.289
N 0.088 1.013 -1.817
C -0.306 -1.001 -0.297
C -1.694 -1.238 -0.875
H -0.702 1.769 0.797
H -1.277 1.137 2.322
H -2.171 0.791 0.848
H -0.798 -1.121 1.762
H 1.590 -1.106 1.742
H 1.095 0.386 2.544
H 2.930 0.752 0.900
H 1.488 1.645 0.437
H 2.508 0.367 -1.360
H 0.729 -0.906 -2.160
H -0.460 1.513 -1.133
H -0.521 0.842 -2.605
H 0.173 -1.976 -0.166
H -2.213 -0.304 -1.083
H -1.631 -1.796 -1.811
H -2.306 -1.815 -0.182

Transition state (Å), 59 kcal/mol above it:
C -1.062 0.928 1.269
C -0.327 -0.406 1.163
C 1.132 -0.288 1.609
C 1.941 0.536 0.615
N 1.936 -0.005 -0.742
C 0.681 -0.444 -1.182
N 0.206 0.949 -1.887
C -0.342 -1.047 -0.230
C -1.725 -1.160 -0.856
H -0.580 1.719 0.692
H -1.067 1.264 2.306
H -2.099 0.848 0.943
H -0.843 -1.103 1.832
H 1.568 -1.288 1.673
H 1.184 0.161 2.605
H 2.978 0.582 0.947
H 1.575 1.578 0.661
H 1.358 1.076 -1.627
H 0.776 -1.086 -2.063
H -0.424 1.519 -1.333
H -0.118 0.906 -2.849
H 0.034 -2.066 -0.086
H -2.154 -0.181 -1.076
H -1.683 -1.720 -1.792
H -2.412 -1.677 -0.187

Product (Å), at +4 kcal/mol:
C -1.278 0.486 1.028
C -0.381 -0.735 1.219
C 1.009 -0.337 1.706
C 1.703 0.542 0.676
N 1.625 0.065 -0.704
C 0.792 -0.852 -0.988
N 0.290 2.733 -1.748
C -0.189 -1.541 -0.068
C -1.483 -1.835 -0.820
H -0.942 1.116 0.203
H -1.275 1.095 1.934
H -2.308 0.194 0.830
H -0.844 -1.389 1.963
H 1.604 -1.238 1.874
H 0.951 0.194 2.658
H 2.761 0.651 0.913
H 1.279 1.549 0.678
H 1.002 2.009 -1.719
H 0.768 -1.174 -2.030
H 0.767 3.624 -1.710
H -0.144 2.680 -2.660
H 0.261 -2.503 0.207
H -1.916 -0.923 -1.228
H -1.300 -2.518 -1.649
H -2.217 -2.295 -0.160

Changing bonds at start, saddle and product (Å; atoms numbered as listed): N5–H18 1.01, 1.51, 2.28; C6–N7 1.47, 1.63, 3.70; N7–H18 2.55, 1.19, 1.01